Isomers, calculated energies in kcal/mol (gas phase, electronic energies; best shapes found)

N#CC/C(O)=C/c1ccncc1  0.0
N#C[C@@H]1[C@H](O)[C@H]1c1ccncc1  15.1 ± 0.8
N#CCC(=O)/C=C1/C=CN=CC1  18.5 ± 0.8

C/C=C/C(=O)CC(C)C  0.0
C/C=C\C(=O)CC(C)C  2.0 ± 0.4
CC(C)CC(=O)C1CC1  6.2 ± 0.4
C=C/C=C(\O)CC(C)C  9.5 ± 0.4
C=CC[C@]1(O)C[C@H](C)C1  19.6 ± 0.4